Lowest calculated barriers found (gas phase, electronic energies; reactants and products apart; closed-shell steps only; from a machine-learned potential)

Start: C#C[SiH](N)CO

| product | reaction energy (kJ/mol) | barrier (kJ/mol) |
|---|---|---|
| C=C=[SiH]N.C=O | 200 ± 2 | 213 ± 2 |
| C#C[Si]1(N)CO1.[H][H] | 75 ± 2 | 233 ± 2 |
| C=C1OC[SiH]1N | -8 ± 2 | 298 ± 2 |
| N[SiH]1C=COC1 | -95 ± 2 | 327 ± 2 |

* * *

Start: CNNC(C)(F)C(C)=O

| product | reaction energy (kJ/mol) | barrier (kJ/mol) |
|---|---|---|
| CN/N=C(/C)C(C)=O.F | 16 ± 3 | 174 ± 3 |
| CNN1[C@](C)(O)[C@@]1(C)F | 103 ± 3 | 258 ± 3 |
| C=C(O)C(C)(F)NNC | 42 ± 3 | 302 ± 3 |
| C=N.CC(=O)C(C)(N)F | -19 ± 3 | 333 ± 3 |

* * *

Start: C/N=C/C(=O)F.O=COC=O

| product | reaction energy (kJ/mol) | barrier (kJ/mol) |
|---|---|---|
| C=NC(OCOC=O)C(=O)F | 12 ± 3 | 206 ± 3 |
| C/N=C/C(=O)C(=O)OC=O.F | 29 ± 3 | 297 ± 3 |
| C/N=C/C(F)OC(=O)OC=O | -31 ± 3 | 309 ± 3 |

* * *

Start: CC1(N2OC(=O)O2)NO1.CC1(O)O[SiH2]1

| product | reaction energy (kJ/mol) | barrier (kJ/mol) |
|---|---|---|
| C[C@@]1(N2OC(=O)O2)N[C@](C)(O)O[SiH2]O1 | -575 ± 4 | 90 ± 9 |